[1,4] hydrogen shift, calculated barrier and reaction energy (gas phase, no zero-point energy; closed-shell steps only)

(barrier, reaction energy; eV)
C=[N+](C)C(C)=O → C=[N+]([CH2-])C(C)=[OH+]: 2.62 ± 0.09, 2.53 ± 0.09
C=C([O-])c1ccc(Cl)cc1 → CC(=O)c1[c-]cc(Cl)cc1: 1.80 ± 0.03, 0.91 ± 0.03
c1cncnc1 → [C]1N=CCC=N1: 4.41 ± 0.02, 3.35 ± 0.02
CC(=O)c1ccncn1 → C=C([O-])C1=[N+]=CN=CC1: 3.83 ± 0.09, 2.97 ± 0.09
C=C(OC1CC1=O)SN → CC(OC1CC1=O)=S=N: 1.94 ± 0.03, 0.87 ± 0.03
CSc1ccncn1 → CSC1=N[C]N=CC1: 4.39 ± 0.02, 3.23 ± 0.02
C=Cc1ccnc(C(C)=O)n1 → C=Cc1ccnc(C(=C)[O-])[nH+]1: 2.33 ± 0.04, 2.14 ± 0.03
COC#CN(N)CN → CO/C=[C-]/[N+](=N)CN: 2.14 ± 0.02, 0.28 ± 0.02
Brc1ccncn1 → BrC1=N[C]N=CC1: 4.44 ± 0.02, 3.34 ± 0.02
O=C(O)c1ccncn1 → O=C([O-])c1ccnc[nH+]1: 0.92 ± 0.03, 0.89 ± 0.03
C=NC(=C=O)SN → C=N/C(=C\[O-])[S+]=N: 2.16 ± 0.02, 0.56 ± 0.02
CC(=O)c1ncccn1 → C=C([O-])C1=[N+]=CC=CN1: 2.35 ± 0.03, 2.15 ± 0.03